Isomers, calculated energies in kcal/mol (electronic energies, gas phase; best shapes found; ±0.3 kcal/mol)

COC(C)(O)CC=O < COC(C)(O)/C=C/O < CO[C@]1(C)C[C@H](O)O1
0.0, 8.2, 8.5